Computed reactions, easiest found (electronic energies, gas phase; reactants and products apart; closed-shell steps only; machine-learned potential)

Start: COC1C=C(C)SC1(C)C
- C=O.CC1C=CC(C)(C)S1: Ea = 50 ± 1 kcal/mol; reaction energy 13 ± 1 kcal/mol
- C=C(C)C(/C=C(/C)S)OC: Ea = 62 ± 1 kcal/mol; reaction energy 20 ± 1 kcal/mol
- COC1(C)C=CC(C)(C)S1: Ea = 65 ± 2 kcal/mol; reaction energy -1 ± 1 kcal/mol
- C=C(C)C(CC(C)=S)OC: Ea = 67 ± 1 kcal/mol; reaction energy 17 ± 1 kcal/mol
- CO/C(=C/C(C)=S)C(C)C: Ea = 68 ± 1 kcal/mol; reaction energy 11 ± 1 kcal/mol
- CO[C@@H]1C=C(C)SC[C@@H]1C: Ea = 86 ± 1 kcal/mol; reaction energy 0 ± 1 kcal/mol

---

Start: FC(F)(F)CCCBr
- Br.C=CCC(F)(F)F: Ea = 64 ± 1 kcal/mol; reaction energy 22 ± 1 kcal/mol
- F.FC(F)=CCCBr: Ea = 75 ± 1 kcal/mol; reaction energy 32 ± 1 kcal/mol
- F.FC1(F)CC1CBr: Ea = 99 ± 1 kcal/mol; reaction energy 40 ± 1 kcal/mol
- C=C.FC(F)(F)CBr: Ea = 106 ± 2 kcal/mol; reaction energy 32 ± 1 kcal/mol
- F.FC1(F)CCC1Br: Ea = 106 ± 1 kcal/mol; reaction energy 28 ± 1 kcal/mol
- FCC(F)(F)CCBr: Ea = 115 ± 1 kcal/mol; reaction energy 15 ± 1 kcal/mol

---

Start: FC1(Cl)C=CCC1
- Cl.FC1=CC=CC1: Ea = 41 ± 1 kcal/mol; reaction energy 19 ± 1 kcal/mol
- FC1=CC(Cl)CC1: Ea = 44 ± 1 kcal/mol; reaction energy 2 ± 1 kcal/mol
- Cl.FC1=CCC=C1: Ea = 45 ± 1 kcal/mol; reaction energy 18 ± 1 kcal/mol
- F[C@@]12CC[C@@H]1[C@@H]2Cl: Ea = 53 ± 1 kcal/mol; reaction energy 34 ± 1 kcal/mol
- ClC1=CC=CC1.F: Ea = 58 ± 1 kcal/mol; reaction energy 12 ± 1 kcal/mol
- ClC1=CCC=C1.F: Ea = 59 ± 1 kcal/mol; reaction energy 12 ± 1 kcal/mol
- FC1C=C(Cl)CC1: Ea = 61 ± 1 kcal/mol; reaction energy 1 ± 1 kcal/mol
- ClC1=C=CCC1.F: Ea = 76 ± 1 kcal/mol; reaction energy 76 ± 1 kcal/mol
- F[C@@]1(Cl)[C@@H]2CC[C@@H]21: Ea = 101 ± 2 kcal/mol; reaction energy 36 ± 1 kcal/mol

---

Start: CC(C#N)C#N.S[C@@]12CC[C@@H]1C2
- C[C@H](C#N)C(=N)S[C@@]12CC[C@@H]1C2: Ea = 48 ± 1 kcal/mol; reaction energy -14 ± 1 kcal/mol